Computed reactions, easiest found (electronic energies, gas phase; relative to separate molecules; products apart, ions in contact; closed-shell steps only; from a machine-learned potential)

**NCC/C(O)=N/C#CCl**
- NCCC(=O)N=C=CCl: barrier 1.19 ± 0.03 eV   ΔE -0.60 ± 0.03 eV  ([1,5] hydrogen shift)
- NCC=C=NC#CCl.O: barrier 3.92 ± 0.03 eV   ΔE 1.80 ± 0.03 eV  (loss of water)
**CSNNC#CCC=O**
- C[S-].N=[NH+]C#CCC=O: barrier 2.10 ± 0.09 eV   ΔE 1.98 ± 0.09 eV  (dissociation)
- CSNN=C=C1CC1O: barrier 2.14 ± 0.03 eV   ΔE 0.47 ± 0.03 eV
- CSNNc1ccco1: barrier 2.33 ± 0.03 eV   ΔE -1.61 ± 0.03 eV
- CSNNC1=C=CCO1: barrier 2.59 ± 0.03 eV   ΔE 0.27 ± 0.03 eV
- CSN.N=C=C=CC=O: barrier 2.67 ± 0.03 eV   ΔE -0.25 ± 0.03 eV
- CSNN1C=C1CC=O: barrier 2.87 ± 0.03 eV   ΔE 1.01 ± 0.03 eV
**CC/C(=C/N)NO**
- CCC(=N)C=N.O: barrier 0.82 ± 0.02 eV   ΔE -1.34 ± 0.02 eV  (loss of water)
- CCC(C=[NH2+])N[O-]: barrier 2.91 ± 0.02 eV   ΔE 1.45 ± 0.09 eV  ([1,3] hydrogen shift)
**C1C[SiH2]CN1.OC1OC(=S)O1**
- O[C@H]1O[C@@](S)([Si@@H]2CCNC2)O1: barrier 2.62 ± 0.03 eV   ΔE -0.44 ± 0.03 eV  (addition)
**CB(C)/C=C1/CO[C@@H](C)[C@H]1O**
- CB(C)/C=C(/C)C(O)C(C)=O: barrier 3.32 ± 0.09 eV   ΔE -0.35 ± 0.03 eV
**CCC(S)(OC)N(C)OC**
- CCC([S-])(OC)[NH+](C)OC: barrier 1.29 ± 0.03 eV   ΔE 0.83 ± 0.03 eV  ([1,3] hydrogen shift)
- CCC(=S)N(C)OC.CO: barrier 1.62 ± 0.03 eV   ΔE 0.11 ± 0.03 eV  (loss of methanol)
- C/C=C(\OC)N(C)OC.S: barrier 1.82 ± 0.03 eV   ΔE 0.83 ± 0.03 eV  (loss of hydrogen sulfide)
- CCC(OC)(OC)N(C)S: barrier 2.32 ± 0.03 eV   ΔE -1.06 ± 0.03 eV
- C=O.CCC(S)(NC)OC: barrier 2.45 ± 0.09 eV   ΔE -0.80 ± 0.03 eV  (loss of formaldehyde)
- CCC(=S)OC.CNOC: barrier 2.76 ± 0.03 eV   ΔE 0.23 ± 0.03 eV